Lowest calculated barriers found (gas phase, no zero-point energy; reactants and products apart; closed-shell steps only)

Reactions of BC(O)=C=CC#CC=C

| product | barrier (kJ/mol) | reaction energy (kJ/mol) |
|---|---|---|
| BC(=C=CC#CO)C=C | 183 ± 3 | 36 ± 3 |
| BC(=O)C1=CC/1=C\C=C | 208 ± 3 | 52 ± 3 |
| B/C(O)=C1/C=C=C=CC1 | 212 ± 3 | 59 ± 3 |
| C=CC=C=CC1=C(O)B1 | 218 ± 3 | -91 ± 3 |
| B/C(O)=C\C=C=C=C=C | 281 ± 3 | 5 ± 3 |

Reactions of CC/C=C(\NC)SC

| product | barrier (kJ/mol) | reaction energy (kJ/mol) |
|---|---|---|
| CCC=C=NC.CS | 263 ± 2 | 112 ± 2 |
| C.C=C/C(=N/C)SC | 282 ± 2 | 60 ± 2 |

Reactions of C=CCCCF.CC(N)(CS)N1OO1

| product | barrier (kJ/mol) | reaction energy (kJ/mol) |
|---|---|---|
| C[C@H](CCCF)SC[C@](C)(N)N1OO1 | 201 ± 4 | -94 ± 4 |
| CC(N)(CSCCCCCF)N1OO1 | 212 ± 4 | -82 ± 4 |

Reactions of CC[C@H](C(=O)F)[C@H](F)NC

| product | barrier (kJ/mol) | reaction energy (kJ/mol) |
|---|---|---|
| CCC(/C=N/C)C(=O)F.F | 178 ± 3 | 59 ± 3 |

Reactions of C/C(C#N)=C\O.OC(S)C#CS

| product | barrier (kJ/mol) | reaction energy (kJ/mol) |
|---|---|---|
| C[C@H](C#N)[C@H](O)C(=C=S)[C@@H](O)S | 84 ± 4 | -150 ± 4 |

Reactions of O=N[C@H]1C=C2[C@@H](Cl)C[C@@H]21

| product | barrier (kJ/mol) | reaction energy (kJ/mol) |
|---|---|---|
| O=N/C=C/C1=CCC1Cl | 89 ± 9 | -156 ± 3 |
| O/N=C1/C=C2[C@@H](Cl)C[C@@H]21 | 240 ± 3 | -55 ± 3 |